Calculated reactions, lowest barriers found (gas phase, no zero-point energy; reactants and products apart; ±1.1 kcal/mol)

# CC(O)(C(=O)Cl)N1OS1.OC1(S)C=C1Br

| product | reaction energy (kcal/mol) | barrier (kcal/mol) |
|---|---|---|
| C[C@@](O)(C(=O)S[C@]1(O)C=C1Br)N1OS1.Cl | -10.6 | 26.8 |